Computed reactions and their energies (electronic energies, gas phase; products apart; closed-shell steps only; ±2 kJ/mol)

O/C=C1\CSCCC1CCP

| product | reaction energy (kJ/mol) | kind |
|---|---|---|
| C=C(C=O)C(CCP)CCS | +40 |  |
| C=C(CO)C(CC=S)CCP | +93 |  |
| OC[C@@]12CSCC[C@@H]1CCP2 | -73 |  |
| C=CC1CCSC/C1=C\O.P | +103 |  |

* * *

CCB(N)OC

| product | reaction energy (kJ/mol) | kind |
|---|---|---|
| C=C.COBN | +139 | loss of ethylene |
| C=O.CCBN | +222 | loss of formaldehyde |
| CC.NB1CO1 | +165 | loss of ethane |
| C.C=C.NB=O | +135 |  |

* * *

C#Cc1nc(O)nc(C#C)n1

| product | reaction energy (kJ/mol) | kind |
|---|---|---|
| C#Cc1nc(C#C)[nH]c(=O)n1 | +5 | hydrogen shift |

* * *

CC1(N)NC=CCCN1

| product | reaction energy (kJ/mol) | kind |
|---|---|---|
| C/C(N)=N\CCCC=N | -7 |  |
| CC(=N)NCCCC=N | -10 |  |
| C=C(N)NCCCC=N | +33 |  |
| C/C(N)=N/C=C\CCN | +3 |  |
| CC1=NCCC=CN1.N | +11 | loss of ammonia |
| C/C(N)=N\C=C/CCN | +3 |  |

* * *

COC(CS)OC

| product | reaction energy (kJ/mol) | kind |
|---|---|---|
| CO.CO/C=C/S | +93 | loss of methanol |
| COCC(S)OC | +32 |  |
| COC(O)CSC | -48 |  |
| COC.O=CCS | +53 |  |
| C=C(OC)OC.S | +77 | loss of hydrogen sulfide |
| C=COC.COS | +159 |  |
| COC(C=S)OC.[H][H] | +158 | loss of hydrogen |
| C.COC(=O)CS | -75 | loss of methane |

* * *

C/N=C(\O)C(N)S

| product | reaction energy (kJ/mol) | kind |
|---|---|---|
| C/N=C(\O)C([NH3+])[S-] | +71 | [1,3] hydrogen shift |
| C/N=C(\O)C=N.S | +64 | loss of hydrogen sulfide |
| C/N=C1\SC1N.O | +83 | loss of water |
| CN/C(O)=C(/N)S | +3 | [1,3] hydrogen shift |
| C/N=C\O.NC=S | +39 |  |

* * *

C[C@@H]1/C(=C(/F)CO)[C@H]1C=S

| product | reaction energy (kJ/mol) | kind |
|---|---|---|
| C=CC(/C=C/S)=C(/F)CO | -64 |  |
| C[C@@H]1C(=C=CO)[C@H]1C=S.F | +94 | loss of hydrogen fluoride |

* * *

C#C/N=C/[C@@](C)(N)[C@@H](F)CC

| product | reaction energy (kJ/mol) | kind |
|---|---|---|
| C=C=N[C@@H]1C[C@]1(N)[C@@H](F)CC | -14 |  |